Calculated barriers (gas phase, no zero-point energy; relative to separate molecules; closed-shell steps only; machine-learned potential)

From CSC(=O)Cc1ccncc1.c1ccoc1
1. CSC(=O)CC1=C[C@H]2N=C[C@@H]1[C@H]1C=CO[C@H]12; barrier 34.0 ± 1.2 kcal/mol  ([4+2] cycloaddition)
2. CSC(=O)CC1=CCN=CC1c1ccoc1; barrier 62.5 ± 1.2 kcal/mol  (addition)

---

From CSC(=O)CN(C)C.NN
1. CN(C)CC(=O)NN.CS; barrier 32.9 ± 0.7 kcal/mol

---

From CSC(=O)CS(C)(=O)=O.NN
1. CSC(=O)CS(C)(=O)(O)NN; barrier 57.8 ± 0.8 kcal/mol  (addition)
2. CS(C)(=O)=O.CSC(=O)NN; barrier 58.3 ± 0.8 kcal/mol

---

From COC(=O)CC(=O)SC.NN
1. COC(=O)CC(O)(NN)SC; barrier 37.3 ± 0.8 kcal/mol  (addition)
2. COC(O)(CC(=O)SC)NN; barrier 39.0 ± 0.8 kcal/mol  (addition)
3. COC(C)=O.CSC(=O)NN; barrier 48.6 ± 0.8 kcal/mol

---

From CSC(=O)CC(=O)O.NN
1. CSC(=O)CC(O)(O)NN; barrier 32.4 ± 0.7 kcal/mol  (addition)
2. CS.NNC(=O)CC(=O)O; barrier 34.9 ± 0.7 kcal/mol
3. CSC(O)(CC(=O)O)NN; barrier 36.0 ± 0.7 kcal/mol  (addition)

---

From CSC(=O)CN.NN
1. CN.CSC(=O)NN; barrier 73.1 ± 0.6 kcal/mol